Computed reactions and their energies (gas phase, electronic energies; relative to the pair in contact; products in contact; closed-shell steps only; ±3 kJ/mol)

reaction, reaction energy (kJ/mol)
CC(=O)COC(F)(F)F.[Cl-]>>C.O=C=COC(F)(F)F.[Cl-]  155
C=[N+]([O-])[O-].CS(=O)(=O)C1CS1>>C=CS(C)(=O)=O.O=[N+]([O-])C[S-]  -46
C=[N+]([O-])[O-].CS(=O)(=O)C1CS1>>C=S(=O)([O-])C1CS1.C=[N+]([O-])O  100
C=[N+]([O-])[O-].CS(=O)(=O)C1CS1>>C=[N+]([O-])OC.O=S([O-])C1CS1  60